Lowest calculated barriers found (electronic energies, gas phase; relative to the pair in contact; ±0.02 eV)

**C#CC1CS1.C[S-]**
→ C#CC(C[S-])SC: ΔE -0.70 eV; Ea = 0.32 eV
→ C#CC([S-])CSC: ΔE -0.88 eV; Ea = 0.32 eV